Calculated reaction energies (electronic energies, gas phase; reactants and products apart; closed-shell steps only; machine-learned potential)

reaction, reaction energy (kcal/mol)
[SH+]=CC1CC1 -> C1CC2[SH+]C12 | 7.0 ± 0.3
[SH+]=CC1CC1 -> C=CC1C[SH+]1 | 1.1 ± 0.3
[SH+]=CC1CC1 -> CCC1C=[S+]1 | 14.2 ± 0.3
Cc1o[nH][nH]sc1F.N=CC1COC1 -> Cc1o[nH]n(C(N)C2COC2)sc1F | -27.8 ± 1.0
NC1C=NNCOC1 -> C=N/N=C\C(N)CO | 6.0 ± 0.6
NC1C=NNCOC1 -> C=C(N)/C=N\NCO | 1.3 ± 0.6
NC1C=NNCOC1 -> COC/C(N)=C\N=N | 14.2 ± 0.6
NC1C=NNCOC1 -> C1NN[C@H]2N[C@H]2CO1 | 24.1 ± 0.6
C/C=C(\Cl)Br.O=NC1=C=[S+]N=C1[O-] -> C[C@H]1ON=C2C([O-])=N[S+]=C2[C@]1(Cl)Br | -101.4 ± 2.2
O[C@]1(P)CCO[C@H]1Cl -> O[C@H]1OCC[C@]1(P)Cl | -4.9 ± 0.6
O[C@]1(P)CCO[C@H]1Cl -> O.P=C1CCOC1Cl | 10.8 ± 0.6
O[C@]1(P)CCO[C@H]1Cl -> O.PC1=CCOC1Cl | 10.0 ± 0.6
O[C@]1(P)CCO[C@H]1Cl -> OC1=CCOC1Cl.P | 20.9 ± 0.6
O[C@]1(P)CCO[C@H]1Cl -> O.PC1=C(Cl)OCC1 | 10.6 ± 0.6
O[C@]1(P)CCO[C@H]1Cl -> O=C(P)CC[OH+][CH-]Cl | 78.0 ± 0.6
O[C@]1(P)CCO[C@H]1Cl -> O=C(P)CCOCCl | 6.1 ± 0.6
O[C@]1(P)CCO[C@H]1Cl -> C=C[C@](O)(P)[C@@H](O)Cl | 10.3 ± 0.6
O[C@]1(P)CCO[C@H]1Cl -> CCOC(Cl)C(=O)P | 10.5 ± 0.6
CC(C=O)C(=N)CO -> C[C@H]1C(=N)CO[C@@H]1O | -6.9 ± 0.6
CC(C=O)C(=N)CO -> CC(C=O)/C(N)=C\O | 2.8 ± 0.6
CC(C=O)C(=N)CO -> C/C(=C/O)C(=N)CO | -4.0 ± 0.6
CC(C=O)C(=N)CO -> C[C@H]1C(CO)=N[C@H]1O | 13.9 ± 0.6
CC(C=O)C(=N)CO -> CCC=O.N#CCO | 10.7 ± 0.6
CC(C=O)C(=N)CO -> C=O.CC(C=N)C=O | 23.9 ± 0.6
CC(C)/C(Br)=C(/N)Cl -> CC(C)C(Br)=C=N.Cl | 26.8 ± 0.6
CC(C)/C(Br)=C(/N)Cl -> CC(C)C(Br)C(=N)Cl | -4.3 ± 0.6
C=C(NC)C(C)Cl -> C=CC(=C)NC.Cl | 18.9 ± 0.5
C=C(NC)C(C)Cl -> C/C=C(\CCl)NC | 3.5 ± 0.5
C=C(NC)C(C)Cl -> C/N=C(/C)C(C)Cl | 0.4 ± 0.5
C=C(NC)C(C)Cl -> C=C([NH2+]C)[C-](C)Cl | 56.5 ± 0.5
C=C(NC)C(C)Cl -> C=C=NC.CCCl | 30.8 ± 0.5
CN1CC1(C)P.O[C@]12C=C[C@H]1C2 -> CN1C[C@@]1(C)P[C@H]1C[C@]2(O)C[C@H]12 | -41.2 ± 0.8
CCC(=C=CN)C(C)(O)CC -> CC/C(=C\C=N)C(C)(O)CC | -14.5 ± 0.8
CCC(=C=CN)C(C)(O)CC -> C=C.CCC(C)(O)C#CCN | 32.0 ± 0.8
CCC(=C=CN)C(C)(O)CC -> CCC(C)=O.CCC=C=CN | 11.5 ± 0.8
CCC(=C=CN)C(C)(O)CC -> CC.CCC(=C=CN)C(C)=O | 6.4 ± 0.8
CCC(=C=CN)C(C)(O)CC -> C.CCC(=O)C(=C=CN)CC | 4.2 ± 0.8
C=C(Cl)N1C=C1.C=C(NO)OC -> C=C(NOC1[CH-][NH+]1C(=C)Cl)OC | -12.5 ± 0.9
C1=C[C@H]2N[C@H]2C1.C=NC1(N)C=C1 -> C=NC1(N[C@H]2CC[C@@H]3N[C@@H]32)C=C1 | -20.3 ± 0.8